Addition: 25 computed examples (electronic energies, gas phase; relative to separate molecules; closed-shell steps only; machine-learned potential)

(reaction energy, barrier; kcal/mol)
BO.OCC1=CC1>>OBC1(CO)CC1  -62.5 ± 0.5  5.9 ± 0.5
C1=CCC=C1.CS(=O)(=O)C1=CC1>>CS(=O)(=O)[C@@H]1C[C@H]1C1C=CC=C1  -56.8 ± 0.8  16.3 ± 0.8
C=CO.CP(C)C1=CC1>>CP(C)[C@@H]1C[C@H]1CC=O  -55.9 ± 0.6  20.2 ± 0.6
FCC1=CC1.Oc1ccccc1>>O=C1C=CC=CC1C1(CF)CC1  -32.3 ± 0.9  23.5 ± 0.8
C=CN(C)C.N#CCC1=CC1>>CC(N=C=CC1=CC1)N(C)C  0.8 ± 0.8  24.8 ± 0.8
F.OC1=CC1>>OC1(F)CC1  -41.5 ± 0.3  31.8 ± 0.3
C=C1C=NC1S.CC(C)(F)PF>>CC(C)(F)P(F)[C@@]1(C)C=N[C@@H]1S  -30.8 ± 0.8  32.8 ± 0.8
NO.O=CC1=CC1>>NO[C@@H]1C[C@H]1C=O  -44.1 ± 0.5  32.9 ± 0.5
CC(=O)C1=CC1.S>>CC(O)(S)C1=CC1  -7.5 ± 0.5  33.9 ± 0.5
CC(C)C1=CC1.P>>CC(C)C1(P)CC1  -49.5 ± 0.5  35.4 ± 0.5
C1=C(C2CCC2)C1.S>>SC1(C2CCC2)CC1  -45.8 ± 0.6  37.0 ± 2.1
N#CC1=CC1.Nc1ccccc1>>N=C1C=CC=CC1C(=N)C1=CC1  18.3 ± 0.8  37.5 ± 0.8
C=CC=C.CC(=O)CC1=CC1>>C/C=C\CC(C(C)=O)C1=CC1  -22.7 ± 0.4  39.3 ± 2.0
CC(=O)O.CC(C)C1=CC1>>C=C(O)O[C@@H]1C[C@H]1C(C)C  -9.4 ± 0.4  39.9 ± 0.4
BrC1=CC1.Nc1ccccc1>>NC1=CC=CC[C@@H]1[C@@H]1C=C1Br  5.8 ± 0.8  40.8 ± 0.9
CC(=O)CC1=CC1.CN(C)C>>CC(=O)CC1(CN(C)C)CC1  -52.0 ± 0.8  46.5 ± 2.1
C#CCC1=CC1.c1ccncc1>>C(=CC1=CC1)=CC1C=CN=CC1  3.4 ± 0.8  47.1 ± 0.8
BO.COC(=O)C1=CC1>>BOC1(C(=O)OC)CC1  -41.0 ± 0.6  48.9 ± 0.6
Br.FC(F)(F)c1ccc(C2=CC2)cc1>>FC(F)(F)C1(Br)C=CC(C2=CC2)=CC1  13.3 ± 1.0  49.6 ± 1.0
Br.FC(F)(F)c1ccc(C2=CC2)cc1>>FC(F)(F)C1=C[C@@H](Br)[C@H](C2=CC2)C=C1  17.3 ± 1.0  52.2 ± 1.0
C=C(C)C1=CC1.c1c[nH]cn1>>C=C(C)C1(N2C=CNC2)C=C1  21.4 ± 0.8  53.9 ± 0.8
C1=C(c2ccccc2)C1.CS>>CSC1C=CC(C2=CC2)=CC1  11.2 ± 0.8  58.6 ± 0.8
C=C(C)P(C)Cl.N#COC(N)F>>C[C@@H](CN[C@@H](F)OC#N)P(C)Cl  -15.1 ± 0.8  59.8 ± 0.9
F.Fc1ccc(C2=CC2)cc1>>FC1(F)C=CC(C2=CC2)=CC1  11.3 ± 0.8  60.3 ± 0.8
C1=C(C2CO2)C1.c1ccncc1>>C1=C[C@@H]([C@H]2C=C2[C@H]2CO2)C=NC1  7.7 ± 0.8  66.0 ± 0.9